Loss of methanol, calculated barrier and reaction energy (gas phase, electronic energies; products apart; closed-shell steps only; machine-learned potential)

(barrier, reaction energy; kcal/mol)
CC[C@H](N)N[C@H](C)OC | C/C=N/C(N)CC.CO | 54.1 ± 0.7 | 13.1 ± 0.6
CC/C(C)=C\C(=O)OC | C/C=C(\C)C=C=O.CO | 62.2 ± 0.4 | 40.5 ± 0.4
C=C=C(C)C(C)(C)OC | C=C=C(C)C(=C)C.CO | 65.7 ± 0.4 | 15.2 ± 0.4
CO[C@]1(C)ONC[C@H]1Br | CC1=C(Br)CNO1.CO | 69.4 ± 0.6 | 24.0 ± 0.6
CC/C=C(/O)C(F)(OC)OC | C/C=C/C(O)=C(/F)OC.CO | 75.4 ± 0.8 | 29.2 ± 0.8
C=C1COCC1(C)CO | C=C1COCC1=C.CO | 79.0 ± 2.0 | 28.2 ± 0.4
C=C/C(=C\C)OC | C=CC#CC.CO | 79.3 ± 0.3 | 30.2 ± 0.3
CO/C=C/C(C)O | C#CC(C)O.CO | 81.5 ± 0.3 | 34.8 ± 0.3
C=C(C)/C=C/C(Cl)OC | C=C(C)C=C=CCl.CO | 83.8 ± 0.6 | 34.1 ± 0.6
CC(C)C[C@H]1C[C@H](CO)NP1 | CC(C)CC1C=CNP1.CO | 91.2 ± 2.1 | 25.8 ± 0.8